Computed activation energies (electronic energies, gas phase; machine-learned potential, ±2 kJ/mol)

# CC(C#N)C(=O)S
→ CC(C#N)C(O)=S: barrier 136 kJ/mol  ([1,3] hydrogen shift)
→ CC=C=N.O=C=S: barrier 173 kJ/mol
→ CC(=C=O)C#N.S: barrier 265 kJ/mol  (loss of hydrogen sulfide)
→ C/C(C#N)=C(\O)S: barrier 271 kJ/mol  ([1,3] hydrogen shift)
→ CCC#N.O=C=S: barrier 301 kJ/mol
→ CC(=C=N)C(=O)S: barrier 347 kJ/mol

* * *

# CC(=O)OC([SiH3])CS
→ CC(=O)O[SiH2]CCS: barrier 141 kJ/mol
→ C[C@]1(O)O[C@H]([SiH3])CS1: barrier 173 kJ/mol
→ C[C@H]1O[SiH2][C@H](CS)O1: barrier 210 kJ/mol
→ CC(=O)SCC(O)[SiH3]: barrier 213 kJ/mol
→ CC(=O)O.[SiH2]=CCS: barrier 258 kJ/mol  (loss of acetic acid)
→ CC(=O)O.[SiH3]/C=C/S: barrier 278 kJ/mol  (loss of acetic acid)
→ CC(=O)OCCS[SiH3]: barrier 312 kJ/mol
→ C=C(O)OC([SiH3])CS: barrier 322 kJ/mol  ([1,3] hydrogen shift)